Reactions found by calculation (electronic energies, gas phase; relative to separate molecules; ±3 kJ/mol)

CC(C=[CH2:3])=[CH2:2].Cl[SiH2:1]c1ccco1 → C/C(=C/[CH3:3])[CH2:2][SiH:1](Cl)c1ccco1 (addition): broken Si1-H4; formed Si1-C2, H4-C3; barrier 124 kJ/mol; ΔE = -141 kJ/mol

C=C(C)[CH:3]=[CH2:4].Cl[SiH2:1][c:2]1ccco1 → C=C(C)[CH:3]([SiH2:1]Cl)[CH2:4][c:2]1ccco1 (two become one): broken Si1-C2; formed Si1-C3, C2-C4; barrier 224 kJ/mol; ΔE = -91 kJ/mol


CC(=O)N[SiH2:1]Cl.CC(C=[CH2:3])=[CH2:2] → CC(=O)N[SiH:1](Cl)[CH2:2]/C(C)=C\[CH3:3] (addition): broken Si1-H4; formed Si1-C2, H4-C3; barrier 110 kJ/mol; ΔE = -143 kJ/mol

CC(=O)N[SiH2:1]Cl.CC(C=[CH2:3])=[CH2:2] → CC(=O)N[SiH:1](Cl)[CH2:3]C=C(C)[CH3:2] (addition): broken Si1-H4; formed Si1-C3, H4-C2; barrier 124 kJ/mol; ΔE = -141 kJ/mol

CC(C=[CH2:4])=[CH2:3].C[C:1](N[SiH2]Cl)=[O:2] → CC1=C[CH2:4][O:2][C:1](C)(N[SiH2]Cl)[CH2:3]1 ([4+2] cycloaddition): formed C1-C3, O2-C4; barrier 158 kJ/mol; ΔE = -37 kJ/mol

CC(=O)N[SiH2:1]Cl.CC(C=[CH2:3])=[CH2:2] → CC(=O)N[SiH:1](Cl)[CH2:2]/C(C)=C/[CH3:3] (addition): broken Si1-H4; formed Si1-C2, H4-C3; barrier 202 kJ/mol; ΔE = -136 kJ/mol

C=C[C:3](C)=[CH2:2].CC(=O)[NH:1][SiH2]Cl → C=C[CH:3](C)[CH2:2][N:1]([SiH2]Cl)C(C)=O (addition): broken N1-H4; formed N1-C2, H4-C3; barrier 292 kJ/mol; ΔE = -57 kJ/mol